O=C1C=C(C(=O)O)C(=O)N1 with 7 partners: lowest calculated barriers found (gas phase, no zero-point energy; reactants and products apart; ±0.9 kcal/mol)

barrier and reaction energy in kcal/mol
dimethylborane → CB(C)OC(O)C1=CC(=O)NC1=O   7.8   -37.9
isoprene → CC1=CC[C@@H]2C(=O)NC(=O)[C@]2(C(=O)O)C1   10.6   -46.5
methanethiol → CSC1C(=O)NC(=O)C1=C(O)O   15.0   -16.3
N,N-dimethylvinylamine → C=CN(C)C.O=C1C=C(C(=O)O)C(O)=N1   15.9   +21.5
hydroxyborane → O=C1C/C(=C(/O)OBO)C(=O)N1   16.3   -52.9
hydrogen chloride → O=C1NC(=O)C(Cl)C1=C(O)O   18.7   -7.4
nitric acid → O=C1NC(=O)[C@@]2(C(=O)O)ON(O)O[C@@H]12   31.1   +0.3